Lowest calculated barriers found (gas phase, electronic energies; reactants and products apart; closed-shell steps only; from a machine-learned potential)

Start: C=C=C=NC(O)NC

| product | barrier (kcal/mol) | reaction energy (kcal/mol) |
|---|---|---|
| C=CC#N.CNC=O | 10.5 ± 0.6 | -42.3 ± 0.6 |
| C/N=C/O.C=CC#N | 14.2 ± 0.6 | -30.8 ± 0.6 |
| C=C=C=NC=O.CN | 37.3 ± 0.6 | 12.5 ± 0.6 |

---

Start: C[C@@H]1C[C@@]12NC=C[C@H]2N

| product | barrier (kcal/mol) | reaction energy (kcal/mol) |
|---|---|---|
| C[C@@H]1C[C@]12C=CC=N2.N | 45.6 ± 0.7 | -1.4 ± 0.7 |
| CC(C)c1[nH]ccc1N | 68.7 ± 2.1 | -33.1 ± 0.6 |

---

Start: CC#CC1=COC1O

| product | barrier (kcal/mol) | reaction energy (kcal/mol) |
|---|---|---|
| CC#C/C(C=O)=C\O | 13.8 ± 0.3 | -26.7 ± 0.3 |

---

Start: CC1(CCl)NC2=C1C2

| product | barrier (kcal/mol) | reaction energy (kcal/mol) |
|---|---|---|
| C/C(CCl)=C1/CC1=N | 21.6 ± 0.6 | -55.3 ± 0.6 |
| C/C(CCl)=C1\CC1=N | 22.6 ± 0.6 | -55.6 ± 0.6 |

---

Start: CO/C(Br)=C\F.FC#C[C-]1C2O[S+]12

| product | barrier (kcal/mol) | reaction energy (kcal/mol) |
|---|---|---|
| CO[C@]1(Br)[C@@H]2OSC2=C=C(F)[C@@H]1F | 20.9 ± 0.9 | -37.6 ± 0.9 |
| CO[C-](Br)C(F)C(F)=C=C1C2O[S+]12 | 22.7 ± 2.3 | 2.6 ± 2.4 |
| CO[C@@]1(Br)C(F)=C=C2SO[C@@H]2[C@H]1F | 28.7 ± 1.0 | -37.8 ± 0.9 |
| COC(Br)([CH-]F)C(F)=C=C1C2O[S+]12 | 30.5 ± 2.2 | 8.2 ± 2.4 |
| F/C=C(/Br)OCC(F)=C=C1COS1 | 65.5 ± 0.9 | -34.8 ± 0.9 |

---

Start: C/C=C(/S)C#N.N#CCC(=O)O

| product | barrier (kcal/mol) | reaction energy (kcal/mol) |
|---|---|---|
| C/C=C(\C#N)SC(=N)CC(=O)O | 43.6 ± 0.8 | -10.8 ± 0.8 |
| C/C=C(\C#N)SC(=O)CC#N.O | 44.0 ± 0.8 | 4.6 ± 0.8 |

---

Start: BCC1CC(N)=COO1

| product | barrier (kcal/mol) | reaction energy (kcal/mol) |
|---|---|---|
| [NH2+]=C(C=O)C[BH2-]CC=O | 4.4 ± 0.6 | -60.4 ± 0.6 |

---

Start: CCC/C=C(\C)CCN

| product | barrier (kcal/mol) | reaction energy (kcal/mol) |
|---|---|---|
| C=C.C=CC(C)CCN | 63.0 ± 0.6 | 27.7 ± 0.6 |